Calculated barriers (gas phase, electronic energies)

product, barrier (kcal/mol)

C#CC(N)(Cl)/C=C(\C)N
C#C/C(N)=C\C(C)=[NH2+].[Cl-]	9 ± 1  (dissociation)
C#C/C(N)=C/C(C)=[NH2+].[Cl-]	9 ± 1  (dissociation)
C=C(N)[C@H]1C(=C)[C@@]1(N)Cl	52 ± 1
C=C1[C@H](C(C)=N)[C@]1(N)Cl	53 ± 1

---

COC1(Cl)CC(N=O)(N=O)O1
C=C(Cl)OC.O=NC(=O)N=O	39 ± 2  (retro-[2+2] cycloaddition)
COC1=CC(N=O)(N=O)O1.Cl	39 ± 2  (loss of hydrogen chloride)
COC(=O)C/C(N=O)=[N+](/[O-])Cl	42 ± 2
COC1(Cl)C=C(N=O)O1.N=O	51 ± 2

---

CO/C(S)=C(/Cl)C#CN
C[OH+]/C([S-])=C(/Cl)C#CN	36 ± 1  ([1,3] hydrogen shift)
COC(=S)C(Cl)=C=CN	48 ± 1  ([1,5] hydrogen shift)
CC(Cl)(C#CN)C(=O)S	49 ± 2  ([1,3] shift of a group)
COC(=[SH+])C(Cl)=C=C[NH-]	71 ± 1  ([1,2] hydrogen shift)